Calculated barriers (gas phase, electronic energies; relative to separate molecules; closed-shell steps only; ±0.03 eV)

{"reactant": "BO.CC(=O)CCC=C=O", "reactions_ev": [{"product": "C[C@H]1CC[C@H](BO)C(=O)O1", "barrier": 0.37}, {"product": "BOC(=O)CCCC(C)=O", "barrier": 1.6, "type": "addition"}, {"product": "BO/C(O)=C\\CCC(C)=O", "barrier": 1.83, "type": "addition"}]}
{"reactant": "BO.C=C(C)CC=C=O", "reactions_ev": [{"product": "CC(CBO)CC=C=O", "barrier": 0.53, "type": "addition"}, {"product": "C=C(C)C/C=C\\OBO", "barrier": 0.71, "type": "addition"}, {"product": "CC1(C)CC=C1OBO", "barrier": 1.46}, {"product": "BOC(=O)CCC(=C)C", "barrier": 1.59, "type": "addition"}, {"product": "BOC(C)(C)CC=C=O", "barrier": 2.28, "type": "addition"}]}
{"reactant": "BO.CC#CC(C)=C=O", "reactions_ev": [{"product": "CC#C/C(C)=C/OBO", "barrier": 0.64, "type": "addition"}, {"product": "CC(BO)=C=C(C)C=O", "barrier": 0.8, "type": "addition"}, {"product": "BO/C(O)=C(/C)C#CC", "barrier": 1.57, "type": "addition"}, {"product": "CC=C=C(C)C(=O)BO", "barrier": 1.8, "type": "addition"}, {"product": "BOC(=O)C(C)C#CC", "barrier": 1.87, "type": "addition"}]}
{"reactant": "BO.O=C=CCB(O)O", "reactions_ev": [{"product": "O=CC(BO)CB(O)O", "barrier": 0.74, "type": "addition"}, {"product": "OBO/C=C\\CB(O)O", "barrier": 0.87, "type": "addition"}, {"product": "O=C=CCB(O)OBO.[H][H]", "barrier": 1.22}, {"product": "O=C=C(BO)CB(O)O.[H][H]", "barrier": 1.44}, {"product": "BOC(=O)CCB(O)O", "barrier": 1.83, "type": "addition"}, {"product": "BO/C(O)=C/CB(O)O", "barrier": 1.86, "type": "addition"}, {"product": "BO/C(O)=C\\CB(O)O", "barrier": 2.0, "type": "addition"}]}
{"reactant": "BO.CC(=C=O)C=O", "reactions_ev": [{"product": "C/C(C=O)=C/OBO", "barrier": 0.07, "type": "addition"}, {"product": "BOC(O)C(C)=C=O", "barrier": 1.61, "type": "addition"}, {"product": "BOC(=O)C(C)C=O", "barrier": 1.9, "type": "addition"}]}
{"reactant": "BO.CC(=C=O)B(O)O", "reactions_ev": [{"product": "CC(=C=O)B(O)O[BH2-][OH2+]", "barrier": 0.71, "type": "addition"}, {"product": "CC(BO)(C=O)B(O)O", "barrier": 0.85, "type": "addition"}, {"product": "C/C(=C\\OBO)B(O)O", "barrier": 0.93, "type": "addition"}, {"product": "CC(=C=O)B(O)OBO.[H][H]", "barrier": 1.26}, {"product": "CC(BO)B(O)O.[C-]#[O+]", "barrier": 1.77}]}
{"reactant": "CC=C=O.NO", "reactions_ev": [{"product": "CCC(=O)[NH2+][O-]", "barrier": 0.72, "type": "addition"}, {"product": "C/C=C(/O)NO", "barrier": 1.06, "type": "addition"}, {"product": "CCC(=O)NO", "barrier": 1.63, "type": "addition"}, {"product": "CCC(=O)ON", "barrier": 1.64, "type": "addition"}]}
{"reactant": "COC(=O)CC=C=O.NO", "reactions_ev": [{"product": "COC(=O)CCC(=O)NO", "barrier": 1.65, "type": "addition"}, {"product": "COC(=O)CCC(=O)ON", "barrier": 1.81, "type": "addition"}]}
{"reactant": "CCCC=C=O.NO", "reactions_ev": [{"product": "CCC/C=C(\\[O-])[NH2+]O", "barrier": 0.17, "type": "addition"}, {"product": "CCCCC(=O)ON", "barrier": 1.65, "type": "addition"}]}
{"reactant": "CC(=C=O)CC(=O)O.NO", "reactions_ev": [{"product": "CC(CC(=O)O)C(=O)ON", "barrier": 1.77, "type": "addition"}]}
{"reactant": "N#CCC=C=O.NO", "reactions_ev": [{"product": "N#CCCC(=O)ON", "barrier": 1.76, "type": "addition"}, {"product": "N=C(CC=C=O)ON", "barrier": 2.2, "type": "addition"}, {"product": "O=C1CCC(NO)=N1", "barrier": 2.73}]}
{"reactant": "NO.O=C=CCc1ccco1", "reactions_ev": [{"product": "NOC(=O)CCc1ccco1", "barrier": 1.76, "type": "addition"}]}